Calculated reactions, lowest barriers found (gas phase, no zero-point energy; products apart; machine-learned potential, ±0.6 kcal/mol)

Start: BN(O)C(=O)C=N

| product | barrier (kcal/mol) | reaction energy (kcal/mol) |
|---|---|---|
| O=C1C=[NH+][BH2-]N1O | 30.9 | -18.2 |
| O=C1CNBN1O | 44.6 | -51.2 |
| BN1OC(N)C1=O | 62.2 | 2.4 |
| BN(O)C(O)=C=N | 76.5 | 33.9 |

Start: C=C(C)C1C=NC1=S

| product | barrier (kcal/mol) | reaction energy (kcal/mol) |
|---|---|---|
| C=C(C)/C=C/N=C=S | 20.9 | -29.0 |
| C=C(C)/C=C\N=C=S | 27.2 | -27.8 |
| CC1=CC(N=C=S)C1 | 52.1 | -18.0 |
| C#N.C=C(C)C=C=S | 52.3 | 1.7 |
| C=C=C.S=C1C=CN1 | 74.4 | 49.1 |
| C=C(C)C1=C(S)N=C1 | 80.7 | 27.8 |